Loss of hydrogen cyanide, calculated barrier and reaction energy (gas phase, no zero-point energy; products apart; closed-shell steps only; ±0.6 kcal/mol)

(barrier, reaction energy; kcal/mol)
- N=CSC1=C(C=S)OCN1 → C#N.S=CC1OCNC1=S: 32, 2
- C=CC(C)(N=C)[SiH2]N → C#N.C/C=C(/C)[SiH2]N: 42, 0
- C=NOC(C)ON → C#N.CC(O)ON: 56, -28
- C=N[SiH](C)/C=C/C → C#N.C/C=C/[SiH2]C: 71, 23
- N=COC1COCO1 → C#N.OC1COCO1: 67, 11
- C=NOC(=O)C(=S)OC#CC → C#N.CC#COC(=S)C(=O)O: 33, -32
- N#CC(O)=S → C#N.O=C=S: 62, -14
- C=NN(C)/C(F)=C(\C)N → C#N.C/N=C(\F)C(C)N: 28, -19
- C=NO/C(=C/Br)CC → C#N.CCC(=O)CBr: 24, -39
- C=N[Si@]1(C)O[C@@H]1C → C#N.C[C@H]1O[Si@@H]1C: 61, 25